Retro-[2+1] cycloaddition: 4 computed examples (gas phase, no zero-point energy; products apart; ±0.6 kcal/mol)

barrier, reaction energy in kcal/mol
- O=C1SC1O → OC=S.[C-]#[O+]: 22.1, -12.3
- C/C=C/CC1(C)SC1=O → C/C=C/CC(C)=S.[C-]#[O+]: 29.1, 2.4
- NC1C(=O)N1CO → N/C=N\CO.[C-]#[O+]: 35.7, -23.9
- OCSCCN=C1CC1 → C=C.[C-]#[N+]CCSCO: 49.4, 9.4